Calculated barriers (gas phase, no zero-point energy; closed-shell steps only)

Reactions of CC(CCl)C1=C(CO)CO1
  C=C(CO)C(=O)C(C)CCl   activation energy 1.22 ± 0.03 eV  (ring opening)
  C=O.CC(CCl)C1=CCO1   activation energy 3.24 ± 0.03 eV  (loss of formaldehyde)
  C=O.CC(C#CCO)CCl   activation energy 3.28 ± 0.03 eV  (retro-[2+2] cycloaddition)
  C[C@H](CCl)[C@@H]1OC[C@]12CO2   activation energy 3.50 ± 0.03 eV

* * *

Reactions of C/C(=C(/N)ON)C(N)F
  C/C(=C\N)C(=N)ON.F   activation energy 0.45 ± 0.03 eV  (loss of hydrogen fluoride)
  C/C(C=N)=C(/N)ON.F   activation energy 1.47 ± 0.03 eV  (loss of hydrogen fluoride)
  C/C(=C\F)C(=N)ON.N   activation energy 1.60 ± 0.03 eV  (loss of ammonia)

* * *

Reactions of C/C(N)=C1\N(C)C1(O)F
  C[N-]/C(C(=O)F)=C(\C)[NH3+]   activation energy 1.24 ± 0.03 eV
  CN/C(C(=O)F)=C(\C)N   activation energy 1.30 ± 0.03 eV
  C[N-]/C(C(C)=[NH2+])=C(/O)F   activation energy 1.42 ± 0.09 eV  (ring opening)
  C/C(N)=C\N(C)C(=O)F   activation energy 2.11 ± 0.03 eV
  C=C(N)C1=C(F)N1C.O   activation energy 3.05 ± 0.03 eV  (loss of water)

* * *

Reactions of CC(C)/C=C(\O)CN
  CC(C)CC(=O)CN   activation energy 2.77 ± 0.02 eV  ([1,3] hydrogen shift)
  C.C/C=C/C(=O)CN   activation energy 2.84 ± 0.02 eV  (loss of methane)
  C.C/C=C\C(=O)CN   activation energy 2.98 ± 0.02 eV  (loss of methane)
  CC(C)CC1(O)CN1   activation energy 3.39 ± 0.02 eV
  CC(C)C=C=CN.O   activation energy 4.01 ± 0.03 eV  (loss of water)
  CC(C)C=C=O.CN   activation energy 4.03 ± 0.02 eV  (loss of methylamine)
  CC(C)C#CCN.O   activation energy 4.80 ± 0.02 eV  (loss of water)
  CC(C)/C(O)=C/CN   activation energy 5.37 ± 0.02 eV

* * *

Reactions of CNOC(C)C(C)C
  C=N.CC(C)C(C)O   activation energy 2.58 ± 0.02 eV

* * *

Reactions of N#CN1C[C@H]2O[C@]21CS
  N#CN1CC(O)/C1=C\S   activation energy 2.00 ± 0.03 eV
  C=CO/C(CS)=N/C#N   activation energy 2.07 ± 0.03 eV
  N=C=NCC1O/C1=C\S   activation energy 2.11 ± 0.03 eV
  N=C1SC[C@@]23O[C@@H]2CN13   activation energy 2.55 ± 0.03 eV

* * *

Reactions of C=C(C)C(=O)/C(Br)=N\CNC
  C=C(C)/C(O)=C(Br)/N=C/NC   activation energy 1.78 ± 0.03 eV  ([1,5] hydrogen shift)
  C=N.C=NC(Br)C(=O)C(=C)C   activation energy 2.10 ± 0.04 eV

* * *

Reactions of CC1(C)OC(O)=NC2=NC21
  CC(C)=CN=C=NC(=O)O   activation energy 0.26 ± 0.03 eV
  CC1(C)OC(=O)NC2=NC21   activation energy 1.59 ± 0.03 eV  ([1,3] hydrogen shift)